Lowest calculated barriers found (gas phase, no zero-point energy; products apart; closed-shell steps only; machine-learned potential, ±3 kJ/mol)

Reactions of CCCC(O)ONC(C)C

| product | barrier (kJ/mol) | reaction energy (kJ/mol) | kind |
|---|---|---|---|
| CC(C)NO.CCCC=O | 207 | +67 |  |
| CC(C)=N.CCCC(O)O | 253 | -95 |  |
| CC/C=C\ONC(C)C.O | 300 | +87 | loss of water |
| CCC[C@H](O)O[C@H](C)NC | 352 | -106 |  |